Isomers by computed energy, kcal/mol (gas phase, electronic energies; best shapes found; ±0.6 kcal/mol)

isomer,energy
C/C=C1\SCC(O)C1=O,0
C/C=C1\SCC(O)=C1O,7
C=CC1=C(O)C(O)CS1,13
C=CC(=S)C(=O)C(C)O,20
CCC(=C=O)SCC=O,20